Calculated relative energies of isomers, kcal/mol (gas phase, no zero-point energy; best shapes found; ±0.6 kcal/mol)

C=C(SCF)C(C)=O  0
C=C1S[C@H](F)[C@@]1(C)O  4
C[C@]12O[C@@]1(C)S[C@@H]2F  16

B/C=C/C#CCC#CC  0
CC#CCC#CC1BC1  16
C/C=C1\CC1=C=C1BC1  28
C=C=C1C/C1=C\C1BC1  30

CC1=NC(CO)CS1  0
CC(=S)/N=C(\C)CO  14
CC1=NC(C)(CO)S1  15
C=C(CO)/N=C(/C)S  22

F[C@@]1(Cl)C[C@@H]1BCl  0
B/C(Cl)=C(\F)CCl  28
B[C@]1(Cl)C[C@@]1(F)Cl  41